Isomers by computed energy, kJ/mol (gas phase, electronic energies; best shapes found; ±2 kJ/mol)

isomer,energy
N=C(O)CC(F)(F)F,0
O/N=C\CC(F)(F)F,164
[O-]/[NH+]=C\CC(F)(F)F,206

isomer,energy
CSC/C(=N/O)C1CC1,0
CC/C=C(\CSC)N=O,26
CSCC(N=O)C1CC1,82